Lowest calculated barriers found (electronic energies, gas phase; reactants and products apart; closed-shell steps only; machine-learned potential)

NCCCC(=O)CN
→ NCC1(O)CCCN1: barrier 1.36 ± 0.02 eV   ΔE = -0.22 ± 0.02 eV
→ NCCCC1(O)CN1: barrier 2.86 ± 0.02 eV   ΔE = 1.00 ± 0.02 eV
→ CCCNC(=O)CN: barrier 3.25 ± 0.02 eV   ΔE = -0.65 ± 0.02 eV
→ C=CCC(=O)CN.N: barrier 3.25 ± 0.02 eV   ΔE = 0.71 ± 0.02 eV  (loss of ammonia)
→ CN.O=C1CCCN1: barrier 4.04 ± 0.02 eV   ΔE = -0.19 ± 0.02 eV  (loss of methylamine)

CO[C@]1(C)N[C@@H](F)O[C@@H]1C
→ CO[C@]1(C)N=CO[C@@H]1C.F: barrier 1.49 ± 0.03 eV   ΔE = 0.41 ± 0.03 eV  (loss of hydrogen fluoride)
→ CC1=N[C@@H](F)O[C@@H]1C.CO: barrier 2.27 ± 0.03 eV   ΔE = 0.54 ± 0.03 eV  (loss of methanol)
→ C=C[C@@](C)(N[C@H](O)F)OC: barrier 3.13 ± 0.03 eV   ΔE = 0.78 ± 0.03 eV
→ CO[C@](C)(/N=C/F)[C@@H](C)O: barrier 3.15 ± 0.03 eV   ΔE = 0.62 ± 0.03 eV
→ CO/C(C)=C(/C)OC(N)F: barrier 3.77 ± 0.03 eV   ΔE = 0.79 ± 0.03 eV
→ C.COC1=N[C@@H](F)O[C@@H]1C: barrier 4.11 ± 0.03 eV   ΔE = 0.30 ± 0.03 eV  (loss of methane)

C=COC(=C)NO
→ C=C=NO.CC=O: barrier 2.07 ± 0.02 eV   ΔE = 0.50 ± 0.02 eV  (loss of acetaldehyde)
→ C=C1NOC(C)O1: barrier 2.38 ± 0.02 eV   ΔE = -0.79 ± 0.02 eV

C=CC(N)C(C)=C(C)C
→ C=C(C)[C@]1(C)[C@H](C)[C@H]1N: barrier 1.82 ± 0.03 eV   ΔE = 0.17 ± 0.03 eV
→ C=C1C(N)CCC1(C)C: barrier 2.93 ± 0.09 eV   ΔE = -0.82 ± 0.03 eV
→ C=C[C@]1(N)[C@H](C)C1(C)C: barrier 3.09 ± 0.03 eV   ΔE = 0.24 ± 0.03 eV
→ C=C[C@H]1N[C@]1(C)C(C)C: barrier 3.38 ± 0.03 eV   ΔE = 0.28 ± 0.03 eV

C#C/C(P)=C\C.CC1(N=S)N=N1
→ CC1SN(C2(C)N=N2)C=C=C1P: barrier 0.48 ± 0.09 eV   ΔE = -1.02 ± 0.09 eV  ([4+2] cycloaddition)
→ C[C@H]1C(P)=C=CN2N1[C@@]2(C)N=S: barrier 1.15 ± 0.09 eV   ΔE = 0.11 ± 0.09 eV  ([4+2] cycloaddition)
→ C[C@H]1C(P)=C=CN2N1[C@]2(C)N=S: barrier 1.39 ± 0.09 eV   ΔE = 0.25 ± 0.10 eV  ([4+2] cycloaddition)

C[C@H]1C=C2N=N[C@@H](N)[C@@H]21
→ C[C@H]1CC2=NN=C(N)[C@@H]21: barrier 2.01 ± 0.03 eV   ΔE = -1.03 ± 0.03 eV  ([1,5] hydrogen shift)

C=N[C]C1=CC1(C)C
→ [C-]#[N+]CC=C=C(C)C: barrier 1.87 ± 0.03 eV   ΔE = -2.01 ± 0.02 eV
→ [C-]#[N+]CC(C)(C)C#C: barrier 2.00 ± 0.02 eV   ΔE = -1.96 ± 0.02 eV
→ C=NC#CCC(=C)C: barrier 3.02 ± 0.09 eV   ΔE = -1.64 ± 0.02 eV

C=CCC1CP1.C=NCNC
→ CN/C=N/CCCCC1CP1: barrier 1.30 ± 0.03 eV   ΔE = -1.66 ± 0.03 eV  (addition)
→ C=NCN(C)[C@H](C)C[C@@H]1CP1: barrier 2.25 ± 0.03 eV   ΔE = -0.85 ± 0.03 eV  (addition)

CC(Cl)CP
→ C=CCP.Cl: barrier 2.28 ± 0.02 eV   ΔE = 0.89 ± 0.02 eV  (loss of hydrogen chloride)
→ CC1CP1.Cl: barrier 2.31 ± 0.02 eV   ΔE = 0.69 ± 0.02 eV  (loss of hydrogen chloride)
→ C/C=C\P.Cl: barrier 2.43 ± 0.02 eV   ΔE = 0.85 ± 0.02 eV  (loss of hydrogen chloride)
→ CC(P)CCl: barrier 2.52 ± 0.02 eV   ΔE = 0.05 ± 0.02 eV
→ C=CC.PCl: barrier 2.87 ± 0.02 eV   ΔE = 0.57 ± 0.02 eV  (loss of propene)

CN1C/C1=N\Cl.[O-]C(F)=C=[NH+]P
→ CN1CC1(NCl)/C(=N/P)C(=O)F: barrier -0.12 ± 0.04 eV   ΔE = -2.56 ± 0.04 eV  (addition)

COC1(C)C(=O)CN1[SiH2]C
→ C=C=O.CO/C(C)=N/[SiH2]C: barrier 2.33 ± 0.03 eV   ΔE = 0.07 ± 0.03 eV  (retro-[2+2] cycloaddition)
→ C=O.C[SiH2]N1CC(O)=C1C: barrier 2.45 ± 0.03 eV   ΔE = 1.37 ± 0.03 eV  (loss of formaldehyde)
→ C[SiH2]N(C)CC(=O)C(C)=O: barrier 3.03 ± 0.03 eV   ΔE = -0.73 ± 0.03 eV
→ C=C(O)C(C)(/N=[SiH]/C)OC: barrier 3.54 ± 0.03 eV   ΔE = 0.76 ± 0.03 eV

NC(=O)O[C@H]1S[C@H]2SC=NN21
→ NC(=O)OC=S.c1nncs1: barrier 0.74 ± 0.03 eV   ΔE = -0.25 ± 0.03 eV  (retro-[2+2] cycloaddition)
→ NC(=O)O/C=[N+]1\N=CSC1[S-]: barrier 0.88 ± 0.03 eV   ΔE = 0.57 ± 0.03 eV  (ring opening)
→ N=C(O)O[C@H]1S[C@H]2SC=NN21: barrier 2.31 ± 0.03 eV   ΔE = 0.87 ± 0.03 eV  ([1,3] hydrogen shift)